Computed reactant, transition state and product (gas phase, electronic energies; from a machine-learned potential, ±0.8 kcal/mol)

C[Si](C)(C)CS(=O)(=O)Cl.[BH4-] → B.C[Si](C)(C)C[SH](=O)=O.[Cl-] (loss of chloride)

Reactant (Å):
C 0.92 0.62 0.64
S 2.41 -0.05 1.22
O 2.60 -1.38 0.73
O 3.49 0.88 1.17
Cl 2.00 -0.25 3.25
Si -0.54 -0.58 0.39
C -2.07 0.48 0.33
C -0.68 -1.80 1.80
C -0.25 -1.49 -1.20
H 1.15 1.04 -0.36
H 0.69 1.47 1.29
H -2.22 1.01 1.28
H -2.95 -0.14 0.15
H -1.97 1.21 -0.47
H -0.85 -1.31 2.76
H 0.21 -2.42 1.89
H -1.54 -2.46 1.61
H -1.07 -2.18 -1.41
H -0.18 -0.76 -2.01
H 0.68 -2.05 -1.16
B 0.03 2.14 -2.29
H -0.96 1.45 -2.56
H 0.18 3.00 -3.15
H 1.03 1.42 -2.25
H -0.14 2.67 -1.19

Transition state (Å), 15.2 kcal/mol above it:
C 0.36 0.94 0.64
S 2.04 0.32 0.58
O 2.20 -1.07 0.29
O 3.09 1.26 0.72
Cl 1.85 -0.05 2.92
Si -0.95 -0.41 0.38
C -2.56 0.54 0.47
C -0.91 -1.69 1.73
C -0.78 -1.21 -1.28
H 0.31 1.68 -0.16
H 0.25 1.41 1.61
H -2.68 1.05 1.43
H -3.41 -0.13 0.35
H -2.62 1.30 -0.32
H -1.02 -1.24 2.72
H 0.04 -2.22 1.72
H -1.72 -2.41 1.58
H -1.61 -1.91 -1.45
H -0.77 -0.47 -2.08
H 0.15 -1.77 -1.34
B 1.83 1.34 -2.18
H 2.97 1.29 -2.58
H 1.01 0.78 -2.87
H 1.48 2.44 -1.78
H 1.86 0.61 -1.10

Product (Å), at -0.6 kcal/mol:
C 0.62 0.77 0.76
S 2.08 0.36 -0.08
O 2.39 -1.03 0.08
O 3.11 1.34 0.08
Cl -0.36 0.94 3.90
Si -0.82 -0.45 0.56
C -2.38 0.49 0.97
C -0.55 -1.91 1.67
C -0.90 -1.02 -1.23
H 0.38 1.79 0.45
H 0.84 0.81 1.85
H -2.29 0.87 1.99
H -3.25 -0.16 0.90
H -2.52 1.33 0.28
H -0.50 -1.55 2.70
H 0.39 -2.40 1.42
H -1.36 -2.63 1.57
H -1.75 -1.69 -1.36
H -1.03 -0.18 -1.93
H -0.00 -1.56 -1.52
B 1.67 1.43 -2.88
H 2.84 1.25 -3.04
H 0.88 0.69 -3.38
H 1.30 2.43 -2.36
H 1.63 0.46 -1.39

Bond lengths, start to saddle to product (Å; atoms in order): S2–Cl5 2.09, 2.38, 4.70; B21–H24 1.24, 1.21, 1.19; S2–H24 4.01, 3.22, 3.18


CC(=O)[O-].O=S(=O)(Cl)CC1CO1 → CC(=O)OS(=O)(=O)CC1CO1.[Cl-] (substitution at sulfur)

Reactant (Å):
C -0.59 0.11 -1.11
S -1.78 -0.44 -2.27
O -3.09 -0.04 -1.88
O -1.53 -1.79 -2.66
Cl -1.33 0.72 -3.93
C -0.73 1.56 -0.78
C 0.38 2.23 -0.11
O 0.11 2.47 -1.50
H 0.39 -0.13 -1.50
H -0.74 -0.51 -0.19
H -1.74 1.92 -0.62
H 1.26 1.63 0.11
H 0.16 3.06 0.54
C 1.57 -1.86 2.76
C 0.94 -1.06 1.62
O 1.72 -0.43 0.86
O -0.32 -1.12 1.53
H 0.92 -1.87 3.63
H 2.55 -1.46 3.02
H 1.70 -2.89 2.42

Transition state (Å), 13.3 kcal/mol above it:
C 0.29 0.69 -0.89
S -1.11 -0.41 -1.21
O -2.36 -0.01 -0.67
O -0.81 -1.64 -1.83
Cl -1.39 0.77 -3.20
C -0.17 2.11 -0.68
C 0.69 3.05 0.04
O 0.56 3.11 -1.39
H 0.90 0.61 -1.78
H 0.81 0.26 -0.04
H -1.24 2.27 -0.67
H 1.66 2.71 0.39
H 0.26 3.88 0.58
C 0.19 -2.91 2.10
C 0.35 -1.89 0.99
O 1.46 -1.74 0.46
O -0.73 -1.26 0.69
H -0.73 -2.76 2.65
H 1.06 -2.87 2.77
H 0.17 -3.90 1.64

Product (Å), at -4.7 kcal/mol:
C 0.01 0.36 -1.52
S -0.95 -0.98 -0.90
O -2.31 -0.62 -0.76
O -0.56 -2.20 -1.49
Cl -1.19 1.55 -4.26
C -0.39 1.68 -0.93
C -0.05 2.07 0.44
O 0.70 2.57 -0.67
H -0.23 0.39 -2.60
H 1.05 0.11 -1.33
H -1.23 2.14 -1.43
H 0.49 1.37 1.07
H -0.66 2.79 0.95
C 0.80 -1.73 2.55
C 0.77 -1.44 1.08
O 1.71 -1.51 0.34
O -0.49 -1.08 0.71
H 0.31 -0.92 3.10
H 1.83 -1.84 2.88
H 0.24 -2.64 2.74

Changing bonds at start, saddle and product (Å; atoms numbered as listed): S2–Cl5 2.07, 2.33, 4.21; S2–O17 4.13, 2.12, 1.68